Retro-[4+2] cycloaddition, calculated reaction energy (gas phase, no zero-point energy; products apart; closed-shell steps only; from a machine-learned potential)

reaction energy in kJ/mol
CC1=NN2SC(Cl)=COC2O1 → Cc1nnco1.O=CC(=S)Cl: -3 ± 3
CN1CCOC=C1CO → C/N=C(/C=O)CO.C=C: 102 ± 3
CC1=NNCC(C)C1 → C=C(C)N=N.C=CC: 206 ± 2
NN1CCOC(O)=N1 → C=C.N/N=N/C(=O)O: 32 ± 2
NC1NCC=C=C1O → C#C/C(O)=C/N.C=N: 58 ± 2
C=C=COC1=CNOCN1 → C=C=COC(=N)C=N.C=O: -93 ± 3
ClC1(Br)CNSC=N1 → C=N.S=C/N=C(\Cl)Br: 140 ± 2
CC1=C2SON(C)N12 → CC1=NC1=S.CN=O: -163 ± 2
NC1=NC(N)OCC1 → C=C(N)/N=C/N.C=O: 143 ± 2
C=C=C1ON=C=NC1N=S → C=C=C=O.N#C/N=C\N=S: -226 ± 9
CC1CSC(O)=CS1 → C=CC.OC(=S)C=S: 120 ± 2
CCN1CC=C=C(C)C1 → C#CC(=C)C.C=NCC: 32 ± 3